Calculated reactions, lowest barriers found (electronic energies, gas phase; products apart)

**O=C1OCC1Cl**

| product | barrier (kcal/mol) | reaction energy (kcal/mol) |
|---|---|---|
| C=CCl.O=C=O | 44 ± 1 | -17 ± 1 |
| C=O.O=C=CCl | 57 ± 1 | 40 ± 1 |
| O=C1OC1CCl | 62 ± 1 | 17 ± 1 |
| O=C(Cl)C1CO1 | 67 ± 1 | 15 ± 1 |
| O=C=C(Cl)CO | 80 ± 1 | 20 ± 1 |
| Cl.O=C1C=CO1 | 81 ± 1 | 28 ± 1 |
| OC1=C(Cl)CO1 | 94 ± 1 | 32 ± 1 |

**O=C1OCC1C1CCC1**

| product | barrier (kcal/mol) | reaction energy (kcal/mol) |
|---|---|---|
| C=CC1CCC1.O=C=O | 43 ± 1 | -12 ± 1 |
| C=O.O=C=CC1CCC1 | 59 ± 1 | 37 ± 1 |
| O=C=C(CO)C1CCC1 | 82 ± 1 | 17 ± 1 |
| O=C1[C@@H]2C[C@@H](C2)[C@H]1CO | 86 ± 1 | 1 ± 1 |

**O=C(O)C1COC1=O**

| product | barrier (kcal/mol) | reaction energy (kcal/mol) |
|---|---|---|
| C=CC(=O)O.O=C=O | 38 ± 1 | -17 ± 1 |
| O=C=O.OC1=CCO1 | 39 ± 1 | 26 ± 1 |
| O=C=CCO.O=C=O | 43 ± 1 | 9 ± 1 |
| O=C1O[C@]2(O)OC[C@H]12 | 48 ± 1 | 30 ± 1 |
| C=O.O=C=CC(=O)O | 55 ± 1 | 29 ± 1 |
| O=C1OCC1=C(O)O | 68 ± 1 | 17 ± 1 |
| O=C1CCO1.O=C=O | 76 ± 1 | -7 ± 1 |
| O=CCC(=O)O.[C-]#[O+] | 82 ± 2 | 5 ± 1 |
| O=C(O)C1=C(O)OC1 | 85 ± 1 | 22 ± 1 |

**O=C1OC[C@H]1[C@@H]1CO1**

| product | barrier (kcal/mol) | reaction energy (kcal/mol) |
|---|---|---|
| C=CC1CO1.O=C=O | 44 ± 1 | -14 ± 1 |
| C=O.O=C=CC1CO1 | 59 ± 1 | 36 ± 1 |
| O=C1OC/C1=C\CO | 62 ± 1 | -9 ± 1 |
| O=C=C(CO)C1CO1 | 82 ± 1 | 15 ± 1 |
| OC1=C(C2CO2)CO1 | 91 ± 1 | 31 ± 1 |

**O=C1OCC1[SiH3]**

| product | barrier (kcal/mol) | reaction energy (kcal/mol) |
|---|---|---|
| C=C[SiH3].O=C=O | 41 ± 1 | -12 ± 1 |
| O=C=CCO[SiH3] | 47 ± 1 | -5 ± 1 |
| [SiH3]OC1=CCO1 | 49 ± 1 | 11 ± 1 |
| C=O.O=C=C[SiH3] | 56 ± 1 | 26 ± 1 |
| O=C=C([SiH3])CO | 79 ± 1 | 9 ± 1 |
| OC1=C([SiH3])CO1 | 85 ± 1 | 27 ± 1 |

**O=C1OCC1CCl**

| product | barrier (kcal/mol) | reaction energy (kcal/mol) |
|---|---|---|
| C=CCCl.O=C=O | 43 ± 1 | -13 ± 1 |
| C=O.O=C=CCCl | 60 ± 1 | 36 ± 1 |
| C=CCOC(=O)Cl | 64 ± 1 | 3 ± 1 |
| C=C1COC1=O.Cl | 66 ± 1 | 20 ± 1 |
| O=C=C(CO)CCl | 82 ± 1 | 16 ± 1 |
| O=CCCCl.[C-]#[O+] | 84 ± 1 | 6 ± 1 |
| OC1=C(CCl)CO1 | 90 ± 1 | 32 ± 1 |